Computed reactions, easiest found (electronic energies, gas phase; reactants and products apart; closed-shell steps only; from a machine-learned potential)

reaction, barrier, reaction energy (kJ/mol)
CNCC(=S)Cl.N=C1CCN1N -> CN(CC(=S)Cl)C(=N)CCNN | 203 ± 4 | -82 ± 4
CC1=NNC(C)(C)OC1C -> CC(C)=N/N=C(/C)C(C)O | 218 ± 3 | +20 ± 3
CC1=NNC(C)(C)OC1C -> C=C/C(C)=N\NC(C)(C)O | 294 ± 3 | +39 ± 3
CC1=NNC(C)(C)OC1C -> C=C(C)OC(C)/C(C)=N\N | 316 ± 3 | +77 ± 3
CC1=NNC(C)(C)OC1C -> C.CC1=NN=C(C)C(C)O1 | 387 ± 3 | +46 ± 3
CO[C@H](C)[C@@](C)(F)CN -> C=C(CN)C(C)OC.F | 239 ± 3 | +77 ± 3
CO[C@H](C)[C@@](C)(F)CN -> COC(C)/C(C)=C\N.F | 251 ± 3 | +53 ± 3
CO[C@H](C)[C@@](C)(F)CN -> COC(C)/C(C)=C/N.F | 260 ± 3 | +46 ± 3
CO[C@H](C)[C@@](C)(F)CN -> CO[C@](C)(CN)[C@H](C)F | 282 ± 3 | +13 ± 3
CO[C@H](C)[C@@](C)(F)CN -> C=CC(C)(F)CN.CO | 293 ± 3 | +79 ± 3
C=C(COC)C(O)CC -> C=C(C)C(O)CC.C=O | 217 ± 2 | +35 ± 2
C=C(COC)C(O)CC -> CC[C@H]1O[C@@]1(C)COC | 288 ± 2 | +32 ± 2
C=C(COC)C(O)CC -> CC[C@H]1O[C@]1(C)COC | 292 ± 2 | +30 ± 2
C=C(COC)C(O)CC -> C=C(/C=C/C)COC.O | 308 ± 2 | +41 ± 2
C=C(COC)C(O)CC -> CC[C@H](O)[C@H]1C[C@H]1OC | 320 ± 2 | +24 ± 2
C=C(COC)C(O)CC -> C=CCOC.CCC=O | 345 ± 9 | +70 ± 2
C[C@H](O)O[C@@]1(C)CN1 -> CC1(O)CN1.CC=O | 201 ± 2 | +60 ± 2
C[C@H](O)O[C@@]1(C)CN1 -> C/N=C(\C)OC(C)O | 283 ± 2 | -89 ± 2
C=C[SiH3].CN(C)NS -> C=C[SiH2]SNN(C)C.[H][H] | 200 ± 3 | -42 ± 2